Loss of hydrogen chloride, calculated barrier (gas phase, electronic energies; closed-shell steps only; ±2 kJ/mol)

barrier in kJ/mol
C=C=C[C@@H](NN)[C@](C)(O)Cl>>C=C=CC(NN)C(C)=O.Cl  129
CCC(Cl)(NS)OC>>C/C=C(/NS)OC.Cl  110
CP(C)C(=O)CC(=O)Cl>>CP(C)C(=O)C=C=O.Cl  178
CC#CC[Si](C)(C)Cl>>CC#CC=[Si](C)C.Cl  321